Computed reactions and barriers (gas phase, electronic energies; reactants and products apart; from a machine-learned potential, ±0.03 eV)

C=C1C=NC(O)[N:1]([O:2][CH3:3])C1=[CH2:4]>>C=C1C=NC(O)[N:1]=C1[CH3:4].[O:2]=[CH2:3]
broken N1–O2, C3–H5; formed C4–H5
barrier 1.37 eV   ΔE = -1.16 eV

C=C1C=N[CH:1]([OH:2])[N:3](OC)C1=[CH2:4]>>C=C(/C=N\[CH:1]=[O:2])/C(=[N:3]/OC)[CH3:4]
broken C1–N3, O2–H5; formed C4–H5
barrier 1.56 eV   ΔE = -0.20 eV

C=C1C=[N:1][CH:2]([OH:3])N(OC)C1=C>>C=C(C=[NH:1])C(=C)N(OC)[CH:2]=[O:3]
broken N1–C2, O3–H4; formed N1–H4
barrier 1.89 eV   ΔE = 0.09 eV

C=C1C=N[CH:1]([OH:2])[N:3](OC)C1=C>>C=C(/C=N\[CH:1]=[O:2])C(=C)[NH:3]OC
broken C1–N3, O2–H4; formed N3–H4
barrier 3.00 eV   ΔE = 0.44 eV

C=C1C=N[CH:1](O)[N:2]([O:3]C)C1=C>>C=c1cn[c:1](O)[n:2]c1=C.C[OH:3]
broken C1–H4, N2–O3; formed O3–H4
barrier 4.07 eV   ΔE = -1.41 eV


C1NC1[OH:1].[CH2:2]=[PH:3]>>C1NC1[O:1][PH:3][CH3:2]
broken O1–H4; formed O1–P3, H4–C2
barrier 1.24 eV   ΔE = -1.52 eV

OC1C[NH:1]1.[CH2:2]=[PH:3]>>OC1C[N:1]1[PH:3][CH3:2]
broken N1–H4; formed N1–P3, H4–C2
barrier 1.31 eV   ΔE = -1.37 eV